Lowest calculated barriers found (electronic energies, gas phase; products apart; closed-shell steps only; from a machine-learned potential)

From C=C/C=C1\[C@@H](C)[C@@H]1NN
1. CC1CC=C/C1=C\NN; barrier 30.9 ± 2.1 kcal/mol, reaction energy -36.4 ± 0.6 kcal/mol

From CO[C@@H](C)SC(=N)[C@H](C)OC
1. C=COC.COC(C)C(N)=S; barrier 42.2 ± 0.8 kcal/mol, reaction energy 10.6 ± 0.8 kcal/mol
2. C=CSC(=N)C(C)OC.CO; barrier 77.4 ± 0.8 kcal/mol, reaction energy 20.0 ± 0.8 kcal/mol
3. C/N=C(/S[C@H](C)OC)[C@H](C)O; barrier 92.9 ± 0.8 kcal/mol, reaction energy 0.5 ± 0.8 kcal/mol
4. CCOC.COC(C)SC#N; barrier 101.0 ± 0.8 kcal/mol, reaction energy 14.6 ± 0.8 kcal/mol

From COCC(=O)CCCO
1. COC.O=C1CCCO1; barrier 75.2 ± 0.4 kcal/mol, reaction energy -2.1 ± 0.4 kcal/mol
2. COC/C(O)=C/CCO; barrier 75.8 ± 0.4 kcal/mol, reaction energy 9.7 ± 0.4 kcal/mol
3. C=CCC(=O)COC.O; barrier 76.5 ± 0.4 kcal/mol, reaction energy 14.2 ± 0.4 kcal/mol
4. CCCOC(=O)COC; barrier 83.5 ± 0.4 kcal/mol, reaction energy -10.4 ± 0.4 kcal/mol
5. CCCO.COC=C=O; barrier 87.4 ± 0.4 kcal/mol, reaction energy 40.2 ± 0.4 kcal/mol
6. C=O.CCC(=O)COC; barrier 95.0 ± 0.4 kcal/mol, reaction energy 19.6 ± 0.4 kcal/mol

From C=C(C)C(N)(Br)CC1=COC1
1. C=C(C=O)CC(N)(Br)C(=C)C; barrier 33.0 ± 0.8 kcal/mol, reaction energy -28.1 ± 0.8 kcal/mol
2. C=C1COC1C/C(C)=C(\N)Br; barrier 41.2 ± 0.8 kcal/mol, reaction energy -3.4 ± 0.8 kcal/mol